Calculated reactions (gas phase, electronic energies; relative to separate molecules; closed-shell steps only; machine-learned potential)

{"reactant": "CO[C@H](N)[C@H](C)Cl", "reactions_kj_mol": [{"product": "CC(Cl)C=N.CO", "barrier": 242, "error": 2, "type": "loss of methanol"}, {"product": "CCCl.COC=N", "barrier": 350, "error": 2}]}

---

{"reactant": "C/C(O)=C/N=O.C[C@H]1[C@H](S)[C@H]1Cl", "reactions_kj_mol": [{"product": "C=C(C)O.C[C@@H]1[C@H](Cl)[C@H]1SN=O", "barrier": 210, "error": 4}, {"product": "C/C(O)=C/[N-]O.C[C@H]1C(=[SH+])[C@H]1Cl", "barrier": 228, "error": 9, "type": "hydrogen transfer between molecules"}]}

---

{"reactant": "CSCCC=C=NO", "reactions_kj_mol": [{"product": "CSCC/C=C/N=O", "barrier": 252, "error": 2, "type": "[1,3] hydrogen shift"}, {"product": "CSCC/C=C\\N=O", "barrier": 256, "error": 2, "type": "[1,3] hydrogen shift"}, {"product": "C=CC=C=NO.CS", "barrier": 314, "error": 2, "type": "loss of methanethiol"}]}

---

{"reactant": "C/C(P)=C/NN.O=C=C1CNS1", "reactions_kj_mol": [{"product": "CC(=P)[C@H](NN)C(=O)[C@@H]1CNS1", "barrier": 102, "error": 4, "type": "addition"}, {"product": "C=C(P)[C@H](NN)[C@@]1(C=O)CNS1", "barrier": 155, "error": 9, "type": "addition"}]}

---

{"reactant": "CC(N)(O)CBr", "reactions_kj_mol": [{"product": "CC(=O)CBr.N", "barrier": 167, "error": 2, "type": "loss of ammonia"}, {"product": "CC(N)(Br)CO", "barrier": 189, "error": 2}, {"product": "CC(=N)CBr.O", "barrier": 227, "error": 2, "type": "loss of water"}, {"product": "CCC(N)(O)Br", "barrier": 227, "error": 2}, {"product": "C=C(N)CBr.O", "barrier": 247, "error": 2, "type": "loss of water"}, {"product": "C=C(O)CBr.N", "barrier": 300, "error": 2, "type": "loss of ammonia"}, {"product": "C.NC(=O)CBr", "barrier": 349, "error": 2, "type": "loss of methane"}]}

---

{"reactant": "C=C(C=S)OC(=O)C(C)(F)S", "reactions_kj_mol": [{"product": "C=C1[CH-][SH+]SC(C)(F)C(=O)O1", "barrier": 159, "error": 3}, {"product": "C=C(C=S)O[C@]1(O)S[C@]1(C)F", "barrier": 163, "error": 3}, {"product": "C=C(O)C=S.CC1(F)SC1=O", "barrier": 198, "error": 3}, {"product": "C=C(C=S)OC(=O)C(C)=S.F", "barrier": 206, "error": 3, "type": "loss of hydrogen fluoride"}, {"product": "C[C@](F)(S)[C@@]12OCC(=CS1)O2", "barrier": 230, "error": 3}, {"product": "C=C=CSOC(=O)C(C)(F)S", "barrier": 234, "error": 3, "type": "[3,3] sigmatropic shift"}, {"product": "C=C(C=S)OC(=O)C(=C)S.F", "barrier": 237, "error": 3, "type": "loss of hydrogen fluoride"}, {"product": "CC(F)(S)C(=O)CC(=O)C=S", "barrier": 247, "error": 3, "type": "[1,3] shift of a group"}, {"product": "C=C(C=S)OC=O.CC(F)=S", "barrier": 385, "error": 9}]}